Computed barriers and reaction energies (electronic energies, gas phase; relative to separate molecules; ±0.9 kcal/mol)

reactant: NC(=O)[CH:1]=[C:2]=O.c1cc[cH:4]c([NH2:3])c1
product: NC(=O)[CH2:1][C:2](=O)[CH:4]1C=CC=CC1=[NH:3]
bonds: broken N3–H5; formed C1–H5, C2–C4
barrier: 32.4 kcal/mol
reaction energy: 2.1 kcal/mol

reactant: NC(=O)[CH:1]=[C:2]=O.c1ccc([NH2:3])cc1
product: NC(=O)[CH2:1][C:2](=O)[NH:3]c1ccccc1
bonds: broken N3–H4; formed C1–H4, C2–N3
barrier: 35.9 kcal/mol
reaction energy: -38.3 kcal/mol

reactant: NC(=O)[CH:1]=[C:2]=O.N[c:3]1cc[cH:4]cc1
product: NC(=O)[C@H:1]1[C:2](=O)[C@:3]2(N)C=C[C@H:4]1C=C2
bonds: formed C1–C4, C2–C3
barrier: 40.4 kcal/mol
reaction energy: -1.9 kcal/mol

reactant: Nc1cc[cH:4][cH:3]c1.O=C=CC([NH2:1])=[O:2]
product: NC1=C[CH2:3][CH:4]([O:2]C(C=C=O)=[NH:1])C=C1
bonds: broken N1–H5; formed O2–C4, H5–C3
barrier: 65.9 kcal/mol
reaction energy: 33.4 kcal/mol

reactant: Nc1cc[cH:3][cH:2]c1.O=C=CC(=O)[NH2:1]
product: NC1=C[CH:2]([NH:1]C(=O)C=C=O)[CH2:3]C=C1
bonds: broken N1–H4; formed N1–C2, H4–C3
barrier: 66.5 kcal/mol
reaction energy: 12.4 kcal/mol